Isomers, calculated energies in kJ/mol (gas phase, no zero-point energy; best shapes found)

| isomer | energy |
|---|---|
| CO[SiH2]CCC(C)N | 0 |
| CC[C@H](N)C[C@H](O)[SiH3] | 138 ± 2 |
| CO[C@H]([SiH3])C[C@H](C)N | 177 ± 2 |

---

| isomer | energy |
|---|---|
| C=C(C=O)CC(C)=O | 0 |
| CC(=O)CC1CC1=O | 98 ± 1 |
| C/C(O)=C/C1CC1=O | 123 ± 1 |
| C=C(O)CC1CC1=O | 143 ± 1 |
| CC1(O)CC2=C(C2)O1 | 284 ± 1 |

---

| isomer | energy |
|---|---|
| C=C(C=O)c1ccc(C)cc1 | 0 |
| Cc1ccc(CC=C=O)cc1 | 17 ± 2 |
| Cc1ccc(C2CC2=O)cc1 | 96 ± 2 |

---

| isomer | energy |
|---|---|
| CC1C=C(Cl)C(=C=O)C1 | 0 |
| C=CC/C=C(/Cl)C=C=O | 72 ± 3 |
| C=CC/C=C(\Cl)C=C=O | 73 ± 3 |
| C[C@H]1C[C@H]1C(Cl)=C=C=O | 133 ± 3 |
| CC1C/C1=C(\Cl)C#CO | 264 ± 3 |

---

| isomer | energy |
|---|---|
| CC(=O)/C(F)=C(\C)C=O | 0 |
| C=C(C=O)/C(F)=C(/C)O | 24 ± 3 |
| CC(=C=O)/C(F)=C(/C)O | 51 ± 3 |
| C=C(O)/C(F)=C(\C)C=O | 64 ± 3 |
| C/C(=C/O)C1(F)CC1=O | 162 ± 3 |

---

| isomer | energy |
|---|---|
| CC(C)(C)/N=[NH+]/[BH-](S)C=O | 0 |
| CC(C)(C)/N=N/C(O)BS | 12 ± 3 |
| CC(C)(C)/N=[NH+]/C(O)B[S-] | 93 ± 3 |